Easiest reactions found, calculated (electronic energies, gas phase; reactants and products apart; machine-learned potential, ±0.03 eV)

From C=COC.NCCC(=O)Cl

| product | reaction energy (eV) | barrier (eV) |
|---|---|---|
| COC(Cl)CC(=O)CCN | -0.81 | 1.54 |
| COCCO/C(Cl)=C\CN | 0.47 | 2.34 |
| COC(C)NCCC(=O)Cl | -0.87 | 2.42 |

* * *

From C=COC.O=C(Cl)Cc1ccncc1

| product | reaction energy (eV) | barrier (eV) |
|---|---|---|
| CO[C@@H](C)[C@@H]1C=NC=C/C1=C/C(=O)Cl | 0.02 | 1.34 |
| CO[C@@H]1C[C@H]2C=N[C@@H]1C=C2CC(=O)Cl | -0.20 | 1.40 |

* * *

From C=COC.CC(=O)Cl

| product | reaction energy (eV) | barrier (eV) |
|---|---|---|
| COC(Cl)CC(C)=O | -0.83 | 1.35 |
| C=C(Cl)OC(C)OC | 0.09 | 1.66 |
| C=C(OC)C(C)=O.Cl | -0.09 | 2.21 |
| C=COCC(C)=O.Cl | 0.02 | 2.47 |